[1,5] hydrogen shift: 11 computed examples (electronic energies, gas phase; closed-shell steps only)

reaction energy in kcal/mol
C[C@@H](O)C[C@@H]1CC=NC=C1F → C[C@@H](O)C[C@@H]1C=CN=C[C@@H]1F: +0.5 ± 0.8
C=N/C(O)=C/C(=O)N(C)C=N → C=NC(=O)/C=C(\O)N(C)C=N: +7.5 ± 0.8
N#CC(C#N)=C1NN1 → N#CC(=C=N)C1=NN1: +21.2 ± 0.6
C=C/C(F)=N\C(N)CC → C/C=C(F)\N=C(/N)CC: -10.5 ± 0.6
CCC(C)(N=S)NO → CCC(C)(N=[SH+])N[O-]: +7.0 ± 2.1
CCc1cc(F)c(F)o1 → C/C=C1/C=C(F)C(F)O1: -0.8 ± 0.6
N=C=NC#CCC1CN1 → N=CN=C=C=CC1CN1: +6.3 ± 0.6
NC1=C(C=O)ON1 → N=C1NO/C1=C/O: +0.7 ± 0.5
C=C=C(C)C=C → C#C/C(C)=C\C: -0.5 ± 0.2
CC(C)C(O)=C=C=C=S → CC(C)=C(O)C#CC=S: -9.2 ± 0.7
C1=CC(c2ccco2)CO1 → C1=C/C(=C2\C=COC2)OC1: +8.6 ± 0.4